Computed activation energies (electronic energies, gas phase; relative to separate molecules; from a machine-learned potential)

# CN(N)C=C=S.CO/C(Br)=C/N

| product | barrier (kcal/mol) | kind |
|---|---|---|
| COC(Br)(C=[NH2+])/C([S-])=C/N(C)N | 8.0 ± 0.8 | addition |

* * *

# C1OC[C@H]2C[C@H]2S1

| product | barrier (kcal/mol) | kind |
|---|---|---|
| C=CCC=S.C=O | 48.6 ± 0.5 | loss of formaldehyde |
| C=C1COCSC1 | 66.3 ± 0.6 |  |
| CC1=CSCOC1 | 68.7 ± 2.1 |  |
| CC1C=COCS1 | 80.4 ± 2.1 |  |
| S=COCC1CC1 | 82.1 ± 2.1 |  |
| SCOCC1C=C1 | 87.9 ± 0.5 |  |

* * *

# CCCC#COC1CO1

| product | barrier (kcal/mol) | kind |
|---|---|---|
| CCCC(=C=O)CC=O | 39.6 ± 0.4 |  |
| C=COC(=C=O)CCC | 52.5 ± 0.4 |  |
| CCCC#COC(C)=O | 59.9 ± 2.0 |  |

* * *

# C=CSC(C=O)N=C

| product | barrier (kcal/mol) | kind |
|---|---|---|
| O=C/C=N/CCC=S | 19.5 ± 0.6 | [3,3] sigmatropic shift |
| C=N/C=C/OCC=S | 33.7 ± 0.6 | [3,3] sigmatropic shift |
| C/N=C/C=O.C=C=S | 42.9 ± 0.6 |  |
| O=CC1=NCCCS1 | 55.6 ± 0.6 |  |
| C=CSC1=NCOC1 | 58.4 ± 0.6 |  |